Easiest reactions found, calculated (electronic energies, gas phase; reactants and products apart; closed-shell steps only)

C=CN1CC1N.CCSCCS
- CCSCCSCCN1CC1N: ΔE = -20.0 ± 0.9 kcal/mol, barrier 57.8 ± 0.9 kcal/mol  (addition)

* * *

C=CC1=NC(C)C1
- C=CC(=C)/N=C/C: ΔE = -3.4 ± 0.5 kcal/mol, barrier 34.4 ± 0.5 kcal/mol  (ring opening)
- C=CC.C=CC#N: ΔE = 4.2 ± 0.5 kcal/mol, barrier 56.5 ± 2.1 kcal/mol  (retro-[2+2] cycloaddition)
- C=C=C1CC(C)N1: ΔE = 21.5 ± 0.5 kcal/mol, barrier 78.3 ± 0.5 kcal/mol  ([1,3] hydrogen shift)
- C/C=C1/CC(C)=N1: ΔE = -0.5 ± 0.5 kcal/mol, barrier 80.2 ± 0.5 kcal/mol  ([1,5] hydrogen shift)
- C/C=C1/CC2CN12: ΔE = 21.8 ± 0.5 kcal/mol, barrier 89.3 ± 0.6 kcal/mol

* * *

CC#CCC1C/C1=C(\O)F
- CC#CCC1CC1=C=O.F: ΔE = 5.7 ± 0.7 kcal/mol, barrier 47.2 ± 0.7 kcal/mol  (loss of hydrogen fluoride)
- CC#C/C=C/C/C=C(/O)F: ΔE = -19.4 ± 0.7 kcal/mol, barrier 66.7 ± 0.7 kcal/mol
- C/C=C1\C[C@H]2C=C2[C@]1(O)F: ΔE = 0.6 ± 0.7 kcal/mol, barrier 71.4 ± 2.1 kcal/mol
- C=C=CC.OC(F)=C1C=C1: ΔE = 54.2 ± 0.7 kcal/mol, barrier 72.6 ± 0.7 kcal/mol

* * *

CCC#C/C=C/C(C)C
- CC=C=C=CCC(C)C: ΔE = 10.1 ± 0.4 kcal/mol, barrier 73.5 ± 0.4 kcal/mol  ([1,5] hydrogen shift)
- CC(C)CC=C=C1CC1: ΔE = 20.7 ± 0.4 kcal/mol, barrier 83.3 ± 0.4 kcal/mol

* * *

[N-]=[N+]=CC(=O)CB(O)O
- OB(O)Cc1cnno1: ΔE = 8.8 ± 0.6 kcal/mol, barrier 11.3 ± 0.6 kcal/mol  (ring closure (ring of 5))
- O=C1C=NN(B(O)O)C1: ΔE = -27.0 ± 0.6 kcal/mol, barrier 44.6 ± 0.7 kcal/mol
- N#[N+]CC(=O)C[B-](=O)O: ΔE = 38.1 ± 0.6 kcal/mol, barrier 47.8 ± 0.6 kcal/mol  ([1,5] hydrogen shift)
- [N-]=[N+]=CC1(O)CB(O)O1: ΔE = 30.1 ± 0.6 kcal/mol, barrier 49.6 ± 0.6 kcal/mol
- O=C1C=NNC1B(O)O: ΔE = -9.2 ± 0.6 kcal/mol, barrier 55.8 ± 0.7 kcal/mol

* * *

O=NP12=C(O)C1O2.[C]1COC=N1
- O=NP1OC=C(O)C12COC=N2: ΔE = -99.0 ± 2.2 kcal/mol, barrier 0.3 ± 2.2 kcal/mol